Computed barriers for different R in [R]C=C with silane (addition) (electronic energies, gas phase; relative to separate molecules; lowest routes found; ±0.5 kcal/mol)

R = oxiranyl: C=CC1CO1.[SiH4] → [SiH3]CCC1CO1

| R | barrier (kcal/mol) | reaction energy (kcal/mol) |
|---|---|---|
| oxiranyl | 51 | -30 |
| fluoromethyl | 51 | -32 |
| methoxymethyl | 52 | -32 |
| bromo | 53 | -33 |
| chloro | 53 | -32 |